Loss of ethylene: 6 computed examples (gas phase, electronic energies; products apart; closed-shell steps only; from a machine-learned potential, ±0.6 kcal/mol)

(barrier, reaction energy; kcal/mol)
- CCS/C(=C\O)CC → C=C.CCC(=S)CO: 57, 27
- CC[C@]1(C=N)OC[C@]1(F)Br → C=C.N/C=C1\OCC1(F)Br: 67, 30
- C=NC(=C)C(=C)CCC → C=C.C=NC(=C)C(=C)C: 58, 25
- C=C1N=NC1CC → C=C.C=C1C=NN1: 60, 30
- CCC1(Cl)C=C(C)C1 → C=C.CC1C=C(Cl)C1: 66, 31
- CCOP(C#CF)OCC → C=C.CCOP(O)C#CF: 69, 19